Calculated relative energies of isomers, kcal/mol (electronic energies, gas phase; best shapes found; ±0.5 kcal/mol)

CC1CCC(Br)=NC1  0
CCCC1CN=C1Br  27
C=N/C(Br)=C/CCC  28
C/N=C(/Br)[C@@H]1C[C@H]1C  29
C/N=C(/Br)[C@@H]1C[C@@H]1C  30
CCCC=C=NCBr  31

---

CC(Br)C=C=N  0
CC=C=C(N)Br  12
CC(Br)C#CN  13

---

CC#CC(=O)C(=C=O)CO  0
CC#CC1=C(C(=O)O)CO1  4
C=C=C=C=C(CO)C(=O)O  12
CC=C=C1OC=C1C(=O)O  12
C=C=C=C1OCC1C(=O)O  14
CC(O)=C=C1OCC1=C=O  30
CC1=C=C=C(C(=O)O)CO1  32
CC1=C=C2OCC2=C(O)O1  37

---

C[C@@H]1OC(C)(C)C[C@]1(C)O  0
CC(=O)C(C)OC(C)(C)C  7
C[C@@H]1OC(C)(C)CO[C@@H]1C  10
C=C(O)C(C)OC(C)(C)C  19
C/C(O)=C(/C)OC(C)(C)C  19

---

C=C[C@H]1SB(C)C=C[C@H]1SC  0
C#C[C@@H](SC)[C@@H](C=C)SBC  47
C=C[C@]1(SBC)C(=C)[C@H]1SC  48
CBSC1C=CC[C-]2C1[S+]2C  65

---

C[C@@H](N)C(=N)[C@H](Cl)CO  0
CC(N)/C(N)=C(\Cl)CO  2
C[C@H]1N[C@]1(N)[C@H](Cl)CO  11